Easiest reactions found, calculated (gas phase, no zero-point energy; products apart)

Reactant: NC1OCC1(N)N
Product: C=O.NC=C(N)N
Barrier: 42 ± 1 kcal/mol
Reaction energy: 13 ± 1 kcal/mol

Reactant: NC1OCC1(N)N
Product: C=C(N)N.NC=O
Barrier: 58 ± 1 kcal/mol
Reaction energy: -12 ± 1 kcal/mol

Reactant: NC1OCC1(N)N
Product: N.N=C1COC1N
Barrier: 59 ± 1 kcal/mol
Reaction energy: 17 ± 1 kcal/mol

Reactant: NC1OCC1(N)N
Product: N=CC(N)(N)CO
Barrier: 60 ± 1 kcal/mol
Reaction energy: -8 ± 1 kcal/mol

Reactant: NC1OCC1(N)N
Product: N=COC[C-](N)[NH3+]
Barrier: 63 ± 1 kcal/mol
Reaction energy: 51 ± 1 kcal/mol

* * *

Reactant: C=CC1=CNCC1
Product: C1=C2CCNC2C1
Barrier: 49 ± 1 kcal/mol
Reaction energy: 28 ± 1 kcal/mol

Reactant: C=CC1=CNCC1
Product: C=CC1[C]NCC1
Barrier: 64 ± 1 kcal/mol
Reaction energy: 34 ± 1 kcal/mol

Reactant: C=CC1=CNCC1
Product: C=CC1(C=N)CC1
Barrier: 68 ± 2 kcal/mol
Reaction energy: 19 ± 1 kcal/mol

Reactant: C=CC1=CNCC1
Product: C=CC1=C[NH2+]C[CH-]1
Barrier: 70 ± 1 kcal/mol
Reaction energy: 54 ± 1 kcal/mol

Reactant: C=CC1=CNCC1
Product: C=CC(=C)[CH-][NH+]=C
Barrier: 74 ± 2 kcal/mol
Reaction energy: 44 ± 1 kcal/mol

* * *

Reactant: NC(Cl)(OCF)P(O)CO
Product: Cl.N=C(OCF)P(O)CO
Barrier: 23 ± 1 kcal/mol
Reaction energy: 11 ± 1 kcal/mol

Reactant: NC(Cl)(OCF)P(O)CO
Product: Cl.O=C(NCF)P(O)CO
Barrier: 60 ± 1 kcal/mol
Reaction energy: -12 ± 1 kcal/mol

Reactant: NC(Cl)(OCF)P(O)CO
Product: C=P(O)(O)C(N)(Cl)OCF
Barrier: 69 ± 1 kcal/mol
Reaction energy: -7 ± 1 kcal/mol

Reactant: NC(Cl)(OCF)P(O)CO
Product: NC(Cl)(OCF)/P=C/O.O
Barrier: 74 ± 1 kcal/mol
Reaction energy: 33 ± 1 kcal/mol

Reactant: NC(Cl)(OCF)P(O)CO
Product: NC(Cl)OCF.O=PCO
Barrier: 81 ± 1 kcal/mol
Reaction energy: 19 ± 1 kcal/mol

* * *

Reactant: CC(=C=C=O)C=S
Product: CC1=CSC1=C=O
Barrier: 27 ± 2 kcal/mol
Reaction energy: -7 ± 1 kcal/mol

Reactant: CC(=C=C=O)C=S
Product: C=C1C(=C=O)C1S
Barrier: 50 ± 2 kcal/mol
Reaction energy: 16 ± 1 kcal/mol

Reactant: CC(=C=C=O)C=S
Product: CC1=C(C=O)C1=S
Barrier: 53 ± 2 kcal/mol
Reaction energy: 6 ± 1 kcal/mol